Substituent effects on [R]C=CCOCC=C, calculated (gas phase, electronic energies; products apart; lowest routes found)

R = acetamido: C=CCOC/C=C/NC(C)=O → C=CC=O.C=CCNC(C)=O

| R | barrier (kcal/mol) | reaction energy (kcal/mol) |
|---|---|---|
| H | 43.6 ± 0.3 | -1.4 ± 0.3 |
| ethyl | 44.0 ± 0.4 | 1.2 ± 0.4 |
| aminomethyl | 44.4 ± 0.6 | 0.2 ± 0.6 |
| hydroxymethyl | 44.7 ± 0.4 | -0.5 ± 0.4 |
| methoxymethyl | 44.9 ± 0.4 | -0.3 ± 0.4 |
| cyclobutyl | 45.3 ± 0.5 | 1.6 ± 0.4 |
| trifluoromethyl | 45.5 ± 0.8 | -1.9 ± 0.8 |
| methylthio | 45.5 ± 0.7 | 0.5 ± 0.6 |
| difluoromethyl | 45.6 ± 0.7 | -1.6 ± 0.7 |
| bromo | 45.6 ± 0.6 | -0.9 ± 0.6 |
| acetyl | 45.6 ± 0.4 | 2.6 ± 0.4 |
| dihydroxyboryl | 45.7 ± 0.7 | -1.1 ± 0.7 |
| fluoromethyl | 46.0 ± 0.6 | 0.5 ± 0.6 |
| tert-butyl | 46.2 ± 0.5 | 1.5 ± 0.4 |
| trifluoromethoxy | 46.2 ± 0.8 | 1.0 ± 0.8 |
| methoxycarbonyl | 46.3 ± 0.5 | 3.0 ± 0.4 |
| mercapto | 47.0 ± 0.6 | 1.4 ± 0.6 |
| methylsulfinyl | 47.3 ± 0.7 | -0.1 ± 0.7 |
| chloro | 47.3 ± 0.6 | 0.3 ± 0.6 |
| carboxy | 48.2 ± 0.4 | 3.1 ± 0.4 |
| acetamido | 50.1 ± 0.8 | 4.6 ± 0.8 |